Isomers by computed energy, kcal/mol (electronic energies, gas phase; best shapes found; ±0.6 kcal/mol)

| isomer | energy |
|---|---|
| C/C=C(\C=N\C)CC | 0 |
| C/C=C(/C=N/C)CC | 2 |
| C=CC(/C=N/C)CC | 6 |
| CCC1=CN(C)C1C | 18 |

| isomer | energy |
|---|---|
| OCC(Cc1ccco1)C(F)F | 0 |
| FC(F)[C@@H]1CO[C@@]2(CC=CO2)C1 | 0 |
| FC(F)[C@@H]1CO[C@H]2C=CO[C@@H]2C1 | 15 |
| O[C@@H]1[C@@H](C(F)F)C[C@]12C=CCO2 | 20 |
| OC[C@@H]1C[C@]2(C=CCO2)C1(F)F | 22 |
| O/C=C\C=C=CC(CO)C(F)F | 37 |
| FC(F)[C@@H]1CO[C@H]2C=C[C@H](C1)O2 | 71 |

| isomer | energy |
|---|---|
| CC(F)SC(=S)C(=O)NO | 0 |
| CC(F)SC(=S)/C(O)=N\O | 12 |
| CC(F)/[S+]=C(S)\C([O-])=N\O | 30 |

| isomer | energy |
|---|---|
| CC1=[NH+]C([BH2-]Br)=CC1 | 0 |
| BC1=CCC(C)(Br)N1 | 13 |
| B[C@@H]1N=C(C)C[C@H]1Br | 20 |
| [BH2-]=C1CC(Br)C(C)=[NH+]1 | 24 |

| isomer | energy |
|---|---|
| CCC(C)SC=O | 0 |
| C[C@@H]1CC[C@@H](S)O1 | 5 |
| CCC(C)OC=S | 9 |

| isomer | energy |
|---|---|
| N=CNC(=S)/N=C/N | 0 |
| NC/N=c1\nc[nH]s1 | 19 |
| N=C/N=C1\SN1CN | 51 |
| N=CN=C=[N+]([S-])CN | 63 |

| isomer | energy |
|---|---|
| C/C(=N\CO)PCO | 0 |
| CC1PCON1CO | 25 |
| C=PC(C)N(O)CO | 37 |
| CC1P[CH-]O[NH+]1CO | 86 |

| isomer | energy |
|---|---|
| C=N/C=N/O | 0 |
| ON1C=NC1 | 17 |
| C1NC2ON12 | 24 |

| isomer | energy |
|---|---|
| CCN=C=NC=O | 0 |
| CCO/C=N\C#N | 4 |
| O=C/N=C\N1CC1 | 22 |
| CC1N=C1/N=C\O | 24 |

| isomer | energy |
|---|---|
| NCC1CCOC1 | 0 |
| C=CC(CN)CO | 9 |
| C[C@@H]1OC[C@H]1CN | 14 |
| C[C@@H]1OC[C@@H]1CN | 15 |